Computed activation energies (electronic energies, gas phase; ±0.5 kcal/mol)

reaction, barrier (kcal/mol)
C=C(O)CC1=C(C)CC1 -> C=C1CCC1C.C=C=O | 46
C=C(O)CC1=C(C)CC1 -> CC1=CC[C@]12C[C@@]2(C)O | 59
C=C(O)CC1=C(C)CC1 -> C#CCC1=C(C)CC1.O | 83
C=C(O)CC1=C(C)CC1 -> C#CO.C=C1CCC1C | 83